Loss of methane, calculated barrier and reaction energy (electronic energies, gas phase; products apart, ions in contact; closed-shell steps only)

barrier, reaction energy in kcal/mol
COC(=O)CN(C#[NH+])[BH-](C)C | C.CBn1cc(OC)oc1=N | 58 ± 1 | -8 ± 1
COC(Br)/C(=C/[SiH3])SC | C.COC(Br)C(=S)C=[SiH2] | 68 ± 1 | 30 ± 1
COC[O+](C[SiH3])COC | C.COC[O+]1CO[SiH2]C1 | 76 ± 1 | -31 ± 1
CC(=N)/C(C)=C\CO | C.CC1=CCOC1=N | 86 ± 1 | -4 ± 1
C[C@H](N)[C@@H]1CN1C | C.CN1CC1C=N | 88 ± 2 | 18 ± 1
C[C@](S)(Br)[C@@H]1CPSC1 | C.S=C(Br)C1CPSC1 | 88 ± 2 | 17 ± 1
C=C(CCC)SNCC | C.C=NSC(=C)CCC | 89 ± 2 | 17 ± 1
CN=C=C(CO)C(C)O | C.CN=C=C(C=O)CO | 90 ± 1 | 5 ± 1
CC(O)(S)CO | C.OCC(O)=S | 91 ± 2 | 10 ± 1
C=C(CC(=O)Br)C(C)O | C.C=C(C=O)CC(=O)Br | 92 ± 1 | 14 ± 1
CN1CONC(C)(N)C1(C)C | C.CN1CONC(=N)C1(C)C | 97 ± 1 | 13 ± 1
CCC(O)C(=C=C(C)N)OC | C.CCC(O)C(=C=C=N)OC | 103 ± 1 | 21 ± 1